Isomers by computed energy, kJ/mol (electronic energies, gas phase; best shapes found; from a machine-learned potential, ±2 kJ/mol)

CC#CSB=S < C=C=CSB=S ≈ C=C=CB1SS1 < C=C=C(S)[B-]#[S+] < C=C=C1SB1S
0, 4, 4, 30, 41

C=N[N+]1=CC(CF)[BH2-]1 < BC(/C=N/N=C)CF < FC[C@H]1BN2C[C@@H]1N2 ≈ F/C=C\[BH2-][N+]1=CCN1 < FC[C@H]1BN2NC[C@@H]12 < F/C=C/[BH2-][N+]1=CCN1 < B[C@H](CF)[C@@H]1CN=N1
0, 49, 55, 55, 61, 64, 95

COC(=O)CC(N)(O)S < COC(=O)CC([NH3+])(O)[S-] < CO[C@]1(O)C[C@@](N)(O)S1 < CO[C@]1(O)C[C@](N)(O)S1
0, 53, 93, 95

C=C=C(F)C(=O)C(=C)CN < C=C=C(F)C(=O)C1(C)CN1 < C=C=C(F)C(=O)[C-](C)[NH+]=C
0, 27, 43